Lowest calculated barriers found (gas phase, no zero-point energy; products apart; closed-shell steps only; ±0.7 kcal/mol)

reaction, barrier, reaction energy (kcal/mol)
CC1CC(=N)N(C=O)N(O)N1>>CC(CC(=N)/N=C/O)NN=O,21.0,-14.8
CC1CC(=N)N(C=O)N(O)N1>>CC1CC(=N)N(C=O)N=N1.O,26.3,-28.9
CC1CC(=N)N(C=O)N(O)N1>>CC1CC(=N)N=NN1.O=CO,29.3,-26.4
CC1CC(=N)N(C=O)N(O)N1>>CC(C/C(N)=N/C=O)NN=O,29.4,-26.6
CC1CC(=N)N(C=O)N(O)N1>>CC(CC(=N)NC=O)NN=O,34.3,-23.9
CC1CC(=N)N(C=O)N(O)N1>>CC(CC(=N)NC=O)/N=N\O,34.5,-26.2
CC1CC(=N)N(C=O)N(O)N1>>CC(CC#N)NN(O)/N=C/O,34.6,9.9
CC1CC(=N)N(C=O)N(O)N1>>CC(N)CC(=N)N(C=O)N=O,59.9,-9.4
CCCSC(C)(CN)SC>>C=C(CN)SCCC.CS,64.7,25.2
CCCSC(C)(CN)SC>>CC(=S)CN.CCCSC,72.2,21.2
CCCSC(C)(CN)SC>>CCCNCC(C)(S)SC,75.2,5.7
CCCSC(C)(CN)SC>>CCCSC(CN)CSC,95.4,3.9
CCCSC(C)(CN)SC>>C=N.CCCSC(C)SC,101.1,25.3
C/C(O)=C(/C)[C@@H](C)[C@H](N)O>>C/C(O)=C(/C)C(C)C=O.N,42.2,10.1
C/C(O)=C(/C)[C@@H](C)[C@H](N)O>>C/C=C(\C)C(C)O.NC=O,46.7,2.3
C/C(O)=C(/C)[C@@H](C)[C@H](N)O>>C/C(O)=C(/C)C(C)C=N.O,51.4,11.7
C/C(O)=C(/C)[C@@H](C)[C@H](N)O>>CC(=O)[C@@H](C)[C@@H](C)[C@H](N)O,61.2,-12.7
C/C(O)=C(/C)[C@@H](C)[C@H](N)O>>CC/C(C)=C(\C)O.NC=O,78.5,-0.1
C/C(O)=C(/C)[C@@H](C)[C@H](N)O>>C=C=C(C)[C@@H](C)[C@H](N)O.O,82.9,26.7